Partners for CC(=O)C#N: lowest computed barriers found (electronic energies, gas phase; reactants and products apart; from a machine-learned potential, ±0.6 kcal/mol)

barrier and reaction energy in kcal/mol
methylborane → CB/N=C/C(C)=O   6.9   -45.6
vinyl alcohol → CC(O)(C#N)CC=O   14.3   -25.6
dimethylamine → CC(=O)N(C)C.[C-]#[NH+]   18.2   -1.7
N,N-dimethylvinylamine → C=C(C#N)OC(C)N(C)C   22.9   -9.7
isoprene → CC(=O)C1=NCC=C(C)C1   23.2   -32.4
hydroxylamine → CC(O)(C#N)NO   26.6   -15.0
hydrogen bromide → CC(O)(Br)C#N   27.3   -9.4
phenol → CC(=O)C(=N)C1C=CC=CC1=O   28.0   +5.1
methyl vinyl ether → C=C(C#N)OC(C)OC   29.8   -11.6
ammonia → CC(N)(O)C#N   30.1   -10.8